Loss of ketene: 7 computed examples (gas phase, electronic energies; products apart; closed-shell steps only)

(barrier, reaction energy; kcal/mol)
C#COC(Br)(CC)OC>>C/C=C(/Br)OC.C=C=O  33.4 ± 0.6  -10.0 ± 0.6
CC(=O)OC1CC=CC(=O)C1>>C=C=O.O=C1C=CCC(O)C1  77.0 ± 0.5  40.3 ± 0.4
CC(=O)SCC(N)N(C)O>>C=C=O.CN(O)C(N)CS  68.6 ± 0.7  34.6 ± 0.7
C#COC(Br)(CC)OC>>C/C=C(\Br)OC.C=C=O  34.0 ± 0.6  -9.9 ± 0.6
CC(=O)[C@H](C=O)[C@@H](C)OCF>>C=C=O.CC(/C=C\O)OCF  56.3 ± 0.8  32.7 ± 0.8
C#CO[C@H]1C[C@@]1(O)C(O)O>>C=C=O.OC(O)C1(O)C=C1  43.6 ± 0.4  1.1 ± 0.4
CC(=O)C(C=O)=C(C)C>>C=C=O.CC(C)=C=CO  62.6 ± 0.4  50.6 ± 0.4